Easiest reactions found, calculated (gas phase, electronic energies; relative to separate molecules; products apart, ions in contact; closed-shell steps only)

Start: ONC1(O)OCNS1
1. C=[NH+][S-].O=C(O)NO; activation energy 23.7 ± 0.6 kcal/mol   reaction energy 9.1 ± 0.6 kcal/mol
2. NO.O=C1OCNS1; activation energy 37.8 ± 0.6 kcal/mol   reaction energy 0.7 ± 0.6 kcal/mol
3. N=C(O)OC[NH+]=S.[OH-]; activation energy 47.5 ± 2.1 kcal/mol   reaction energy 32.9 ± 2.1 kcal/mol
4. O=C(NO)SNCO; activation energy 50.0 ± 0.6 kcal/mol   reaction energy -9.4 ± 0.6 kcal/mol
5. OCNS/C(O)=N\O; activation energy 50.5 ± 0.6 kcal/mol   reaction energy 1.2 ± 0.6 kcal/mol

---

Start: C/N=C1/C=CO1.NC(N)C1CC1
1. C/N=C1\OC[C@@H]1[C@H]1C[C@H]1C(N)N; activation energy 64.5 ± 2.2 kcal/mol   reaction energy -37.0 ± 0.8 kcal/mol

---

Start: C=C=CC1=C(F)CC1
1. C=C=CC(=C)C(=C)F; activation energy 38.4 ± 0.6 kcal/mol   reaction energy -5.5 ± 0.6 kcal/mol
2. C#C/C=C1/CCC1F; activation energy 55.0 ± 0.6 kcal/mol   reaction energy 3.8 ± 0.6 kcal/mol
3. CC1=CC12CC=C2F; activation energy 63.4 ± 0.6 kcal/mol   reaction energy 20.2 ± 0.6 kcal/mol
4. C=C/C=C1/CC=C1F; activation energy 78.7 ± 0.6 kcal/mol   reaction energy -10.4 ± 0.6 kcal/mol
5. C=C=C[C@@]12C[C@@H]1[C@@H]2F; activation energy 82.2 ± 0.6 kcal/mol   reaction energy 19.6 ± 0.6 kcal/mol

---

Start: C[C@@](N)(C(F)=S)[C@H]1CO1
1. C/C(N)=C(/F)SCC=O; activation energy 41.4 ± 0.6 kcal/mol   reaction energy -16.2 ± 0.6 kcal/mol
2. CC(N)(CC=O)C(F)=S; activation energy 61.5 ± 2.1 kcal/mol   reaction energy -22.4 ± 0.6 kcal/mol
3. CC(=O)C(C)(N)C(F)=S; activation energy 62.8 ± 2.1 kcal/mol   reaction energy -25.4 ± 0.6 kcal/mol
4. CC([NH3+])(C(F)=S)[C-]1CO1; activation energy 65.7 ± 0.6 kcal/mol   reaction energy 61.1 ± 0.6 kcal/mol
5. C=C(C(F)=S)C1CO1.N; activation energy 73.6 ± 0.6 kcal/mol   reaction energy 17.5 ± 0.6 kcal/mol
6. C/C(N)=C\OCC(F)=S; activation energy 74.2 ± 0.6 kcal/mol   reaction energy -1.4 ± 0.7 kcal/mol

---

Start: CNOC(=O)OC(N)=O
1. CNOC(=O)O.N=C=O; activation energy 22.1 ± 0.6 kcal/mol   reaction energy 10.3 ± 0.6 kcal/mol
2. C=N.NC(=O)OC(=O)O; activation energy 39.8 ± 0.6 kcal/mol   reaction energy -18.9 ± 0.6 kcal/mol
3. CNOC(N)=O.O=C=O; activation energy 39.9 ± 0.6 kcal/mol   reaction energy -14.5 ± 0.6 kcal/mol
4. CNOC(=O)OC(=N)O; activation energy 55.8 ± 0.6 kcal/mol   reaction energy 15.6 ± 0.6 kcal/mol

---

Start: C[C@@]12CC[C@@](CO)(C=NC1)O2
1. CC1=CN=CC(O)(CO)CC1; activation energy 71.3 ± 0.8 kcal/mol   reaction energy 13.1 ± 0.8 kcal/mol
2. C=CC1(C)CNC=C(CO)O1; activation energy 76.1 ± 0.8 kcal/mol   reaction energy 21.8 ± 0.8 kcal/mol
3. C[C@@]12CC[C@]3(CO[C@@H]3NC1)O2; activation energy 78.5 ± 0.8 kcal/mol   reaction energy 16.8 ± 0.8 kcal/mol
4. CC1=CCC(O)(CO)C=NC1; activation energy 80.3 ± 0.8 kcal/mol   reaction energy 16.9 ± 0.8 kcal/mol
5. C=O.CC12CCC(=CNC1)O2; activation energy 80.9 ± 0.8 kcal/mol   reaction energy 55.7 ± 0.8 kcal/mol
6. CC1(O)CC/C(=C\O)C=NC1; activation energy 85.2 ± 0.8 kcal/mol   reaction energy 8.4 ± 0.8 kcal/mol
7. C=O.C[C@@]12CC[C@@H](C=NC1)O2; activation energy 111.2 ± 0.8 kcal/mol   reaction energy 23.9 ± 0.8 kcal/mol